Computed reactant, transition state and product (electronic energies, gas phase; ±0.6 kcal/mol)

CO/N=C(\F)CC#CF → CON/C(F)=C/C#CF ([1,3] hydrogen shift)

Start (Å)
C 2.655 -1.377 -0.489
O 1.928 -0.157 -0.413
N 0.576 -0.464 -0.442
C -0.149 0.568 -0.322
F 0.350 1.792 -0.181
C -1.638 0.493 -0.347
C -2.231 0.956 0.910
C -2.696 1.339 1.944
F -3.198 1.748 3.047
H 2.421 -1.907 -1.411
H 3.701 -1.088 -0.479
H 2.433 -2.008 0.368
H -1.914 -0.538 -0.547
H -2.002 1.110 -1.170

Saddle point (Å), 63.7 kcal/mol above the start
C 2.476 -1.428 -0.792
O 1.828 -0.164 -0.875
N 0.525 -0.300 -0.361
C -0.003 0.781 0.161
F 0.704 1.673 0.809
C -1.405 0.720 -0.050
C -2.338 1.068 0.978
C -3.124 1.326 1.846
F -3.965 1.606 2.772
H 1.921 -2.179 -1.352
H 3.455 -1.281 -1.236
H 2.578 -1.740 0.247
H -0.717 -0.550 -0.609
H -1.701 0.939 -1.071

Product (Å), 10.8 kcal/mol from the start
C 2.563 -1.029 -0.726
O 1.462 -0.249 -1.173
N 0.260 -0.827 -0.662
C -0.370 0.073 0.184
F 0.368 0.345 1.253
C -1.608 0.559 0.048
C -2.266 1.302 1.065
C -2.837 1.946 1.900
F -3.436 2.634 2.797
H 2.489 -2.051 -1.096
H 3.443 -0.546 -1.141
H 2.617 -1.033 0.361
H -0.324 -1.019 -1.468
H -2.131 0.361 -0.876

Changing bonds at start, saddle and product (Å; atoms numbered as listed): C6-H13 1.09, 1.55, 2.54; N3-H13 2.49, 1.29, 1.01